Lowest calculated barriers found (gas phase, no zero-point energy; products apart; closed-shell steps only; ±1.8 kJ/mol)

{"reactant": "FC1=NCCN1", "reactions_kj_mol": [{"product": "FC1=NCC=N1.[H][H]", "barrier": 301, "reaction_energy": 123, "type": "loss of hydrogen"}, {"product": "N=C(F)N1CC1", "barrier": 306, "reaction_energy": 97, "type": "[1,3] shift of a group"}, {"product": "C/C=N\\C(=N)F", "barrier": 326, "reaction_energy": 31}, {"product": "FC1=[NH+][CH-]CN1", "barrier": 326, "reaction_energy": 226, "type": "hydrogen shift"}, {"product": "FC1=N[CH-]C[NH2+]1", "barrier": 337, "reaction_energy": 251, "type": "hydrogen shift"}, {"product": "C=N/C(F)=N\\C", "barrier": 441, "reaction_energy": 84}]}